Calculated reactions, lowest barriers found (gas phase, electronic energies; reactants and products apart; from a machine-learned potential, ±0.8 kcal/mol)

product, barrier, reaction energy (kcal/mol)

# c1c[nH]c(C2CCC2)c1.c1ccncc1
C1=C[C@@H]2[C@H]3C=C[C@H](C=N3)[C@]2(C2CCC2)N1	43.6	16.7

---

# FCc1ccc[nH]1.c1cc[nH]c1
FC[C@@]12C=C[C@@H](N1)[C@H]1NC=C[C@H]12	39.5	16.0
FCC1=C[C@@H]2[C@H](N1)[C@@H]1C=C[C@H]2N1	43.6	20.2
FC[C@@]12NC=C[C@@H]1[C@@H]1C=C[C@H]2N1	44.0	16.9
FCC1=NC=C[C@@H]1[C@H]1C=CNC1	47.9	17.1
FCC1=C[C@@H]([C@@H]2C=CNC2)C=N1	48.6	19.1
FC[C@@H]1C=C[C@@H]([C@H]2C=CC=N2)N1	50.3	17.4
F/C=C1\NC=C[C@@H]1[C@@H]1C=CNC1	57.2	23.5
FCC1(c2ccc[nH]2)C=CCN1	58.7	1.5

---

# C#Cc1ccc[nH]1.c1cc[nH]c1
C1=C[C@@H]2C=CN[C@@H]2[C@@H]2C=CNC=12	40.0	22.7
C#Cc1cccn1C1CC=CN1	56.2	1.3

---

# FC(F)(F)c1ccc[nH]1.c1cc[nH]c1
FC(F)(F)[C@@]12C=C[C@@H](N1)[C@@H]1C=CN[C@@H]12	40.3	15.3
FC(F)(F)[C@@]1([C@@H]2C=CN=C2)CC=CN1	57.5	15.0
FC(F)(F)C1(c2ccc[nH]2)C=CCN1	58.2	0.1
FC(F)(F)C1(n2cccc2)CC=CN1	67.4	4.3

---

# [SiH4].c1c[nH]c(C2CC2)c1
[SiH3][C@@H]1C=C[C@@H](C2CC2)N1	40.7	1.9
[SiH3]C1CC=C(C2CC2)N1	59.5	-2.9
[SiH3]C1C=C(C2CC2)NC1	64.6	-4.7
[H][H].[SiH3]c1c[nH]c(C2CC2)c1	73.6	1.8

---

# O=[N+]([O-])c1ccc[nH]1.[SiH4]
ON(O[SiH3])c1ccc[nH]1	38.9	-27.8
[O-]/[N+](O[SiH3])=C1/CC=CN1	39.2	-20.2
[O-]/[N+](O)=C1\NC=CC1[SiH3]	43.0	1.5
O=[N+]([O-])[C@@H]1C=C[C@@H]([SiH3])N1	46.9	-3.9
[O-]/[N+](O[SiH3])=C1\CC=CN1	58.8	-19.3